Calculated reactions, lowest barriers found (electronic energies, gas phase; products apart; ±4 kJ/mol)

C=CC(OC/C=C\S)c1ccco1
  C=CC(O)c1ccco1.C=CC=S   barrier 133 kJ/mol   energy change 45 kJ/mol
  C/C=C/c1ccco1.O=C/C=C\S   barrier 182 kJ/mol   energy change -30 kJ/mol